Loss of ammonia, calculated (gas phase, electronic energies; closed-shell steps only; machine-learned potential, ±0.6 kcal/mol)

(barrier; kcal/mol)
- CNC(N)CCCl → C/N=C/CCCl.N: 59.7
- CC(=O)OC(CF)CCN → C=CC(CF)OC(C)=O.N: 68.5
- C[C@H](N)C1=C[C@@H](Cl)S1 → C=CC1=CC(Cl)S1.N: 73.9
- CC(N)NC#CCl → C/C=N/C#CCl.N: 46.8
- COC(C)OCSN → COC(C)OC=S.N: 65.8
- CCSCC(N)(O)C=O → CCSCC(=O)C=O.N: 40.5
- CNC(F)C(N)N → CNC(F)C=N.N: 56.5
- CCSCC(N)(O)C=O → CCS/C=C(\O)C=O.N: 74.2
- COCOCN(C)N → C/N=C/OCOC.N: 75.8
- CC(C)COC(N)(O)S → CC(C)COC(=O)S.N: 35.1
- CC1(N)CSC(N)=C1N → CC1=C(N)C(=N)SC1.N: 65.2
- CCC(CC(N)=O)OC(C)=O → CC(=O)OC1CCC(=O)C1.N: 87.5